Isomers by computed energy, eV (electronic energies, gas phase; best shapes found; machine-learned potential, ±0.02 eV)

isomer,energy
CO[C@@H]1[C]N(C)[Si@H]1O,0.00
COC1[C]N(C)[SiH2]O1,0.28
COC#CN(C)[SiH2]O,0.41
COC=C=[N+](C)[SiH2][O-],1.00
C=[N+](/[C-]=C/OC)[SiH2]O,1.30
C=[O+]/[C-]=C/N(C)[SiH2]O,2.12

isomer,energy
O=C1CN=C(Cl)C(F)(Cl)S1,0.00
O=C(Cl)C/N=C(/Cl)C(F)=S,0.36
OC1=CN=C(Cl)C(F)(Cl)S1,0.43
O=C=C/N=C(/Cl)C(F)(S)Cl,1.24

isomer,energy
[O-][N+]1=C(S)C=NC1O,0.00
OC1N=CC(=[SH+])O[N-]1,1.52
O/C=N/OC1(S)C=N1,1.70
O=NC(O)N1C=C1S,3.52

isomer,energy
C=CC(Br)C(C)(C)F,0.00
C=C[C@](C)(F)[C@@H](C)Br,0.05
C=C[C@@H](C)[C@](C)(F)Br,0.05
C[C@@H]1[C@@H](CF)[C@]1(C)Br,0.47

isomer,energy
COC1(C(=O)S)NCNC1=S,0.00
COC1(C(O)=S)NCNC1=S,0.32
COC1(C(=O)S)NCN=C1S,0.36

isomer,energy
C#CC#CN(C)C1C=C1,0.00
C#C[C@@H]1[C]N(C)[C@H]2C=C12,0.53
CN([C]C1=C=C1)C1C=C1,1.77